[R]C1=CC(=O)OC1=O with hydrazine (addition): calculated barriers for 6 substituents R (gas phase, no zero-point energy; relative to separate molecules; lowest routes found; machine-learned potential, ±0.8 kcal/mol)

R = dimethylphosphino: CP(C)C1=CC(=O)OC1=O.NN → CP(C)C1=CC(O)(NN)OC1=O

barrier, kcal/mol
CC(C)(C)C1=CC(=O)OC1=O.NN → CC(C)(C)C1=CC(O)(NN)OC1=O: 30.2
CC(=O)C1=CC(=O)OC1=O.NN → CC(=O)C1=CC(O)(NN)OC1=O: 30.8
CP(C)C1=CC(=O)OC1=O.NN → CP(C)C1=CC(O)(NN)OC1=O: 33.0
CC1=CC(=O)OC1=O.NN → CC1=CC(O)(NN)OC1=O: 28.8
NN.O=C1C=C([SiH3])C(=O)O1 → NNC1(O)C=C([SiH3])C(=O)O1: 29.1
CC(=O)OC1=CC(=O)OC1=O.NN → CC(=O)OC1=CC(O)(NN)OC1=O: 29.9